Calculated relative energies of isomers, kJ/mol (gas phase, electronic energies; best shapes found; ±3 kJ/mol)

| isomer | energy |
|---|---|
| CCc1ccc(OC(C)=O)o1 | 0 |
| CC/C(=C/C=C=O)OC(C)=O | 59 |
| CCC=C=CC(=O)OC(C)=O | 77 |
| CCC#CCC(=O)OC(C)=O | 83 |

| isomer | energy |
|---|---|
| N[C@@]12C[C@@H](CO1)[Si@H](S)CO2 | 0 |
| N=C1C[C@@H](CO)[Si@H](S)CO1 | 23 |
| NC1=C[C@@H](CO)[Si@H](S)CO1 | 55 |
| [NH2+]=C1C[C@@H](CO)[Si@H]([S-])CO1 | 70 |
| NC(/C=C\CO)OC[SiH]=S | 163 |

| isomer | energy |
|---|---|
| O=C(Br)SC1=NOC1 | 0 |
| C=C(N=O)SC(=O)Br | 3 |
| OC1(Br)SC2=CON21 | 213 |

| isomer | energy |
|---|---|
| [N-]=[N+]=NCC(=O)OCCl | 0 |
| N=N/N=C/C(=O)OCCl | 58 |
| N=N/N=C\C(=O)OCCl | 70 |
| C=N/N=N\C(=O)OCCl | 76 |